Easiest reactions found, calculated (gas phase, no zero-point energy; reactants and products apart; closed-shell steps only)

Reactant: NCC#CCC1CC1
Product: [C-]1=C(CC2CC2)[NH2+]C1
Barrier: 2.56 ± 0.02 eV
Reaction energy: 2.46 ± 0.02 eV

Reactant: NCC#CCC1CC1
Product: C1=CC1.C=C=CCN
Barrier: 3.25 ± 0.02 eV
Reaction energy: 2.26 ± 0.02 eV

Reactant: NCC#CCC1CC1
Product: CC/C=C/C#CCN
Barrier: 3.32 ± 0.09 eV
Reaction energy: -0.44 ± 0.02 eV

Reactant: NCC#CCC1CC1
Product: C#CCC1CC1.C=N
Barrier: 3.60 ± 0.02 eV
Reaction energy: 1.04 ± 0.02 eV

Reactant: NCC#CCC1CC1
Product: C(/CC1CC1)=C1/CN1
Barrier: 4.06 ± 0.02 eV
Reaction energy: 0.38 ± 0.02 eV

* * *

Reactant: CNN1CCCSC1=C=O
Product: C=[NH+]N1CCCS/C1=C\[O-]
Barrier: 2.02 ± 0.03 eV
Reaction energy: 1.24 ± 0.03 eV

Reactant: CNN1CCCSC1=C=O
Product: C/N=N\CCCSC#CO
Barrier: 2.13 ± 0.03 eV
Reaction energy: 1.70 ± 0.03 eV

Reactant: CNN1CCCSC1=C=O
Product: C=CCN(NC)C(=S)C=O
Barrier: 2.54 ± 0.03 eV
Reaction energy: -0.13 ± 0.03 eV

Reactant: CNN1CCCSC1=C=O
Product: CN1C(O)=C2SCCCN21
Barrier: 2.86 ± 0.03 eV
Reaction energy: 0.22 ± 0.03 eV

Reactant: CNN1CCCSC1=C=O
Product: [O-]C1=C2SCCC[NH+]2NC1
Barrier: 3.12 ± 0.03 eV
Reaction energy: 0.07 ± 0.03 eV

* * *

Reactant: CC(=C=S)CF.CCNCSS
Product: C/C(=C\SC(C)NCSS)CF
Barrier: 1.12 ± 0.04 eV
Reaction energy: -1.00 ± 0.04 eV

* * *

Reactant: CNCS.O=N[C@@H]1C[C@H]1O
Product: CNCS.O=CC/C=N/O
Barrier: 0.12 ± 0.03 eV
Reaction energy: -1.31 ± 0.03 eV

* * *

Reactant: C=C=NB=O.CCCCF
Product: C=C=[N+](CCCC)B([O-])F
Barrier: 1.77 ± 0.03 eV
Reaction energy: -1.38 ± 0.03 eV

Reactant: C=C=NB=O.CCCCF
Product: C=C=NB(O)CCCCF
Barrier: 2.09 ± 0.03 eV
Reaction energy: -0.97 ± 0.03 eV

Reactant: C=C=NB=O.CCCCF
Product: C=C=NB(O)C(CC)CF
Barrier: 2.11 ± 0.03 eV
Reaction energy: -0.97 ± 0.03 eV

Reactant: C=C=NB=O.CCCCF
Product: CCC(CF)/C(C)=N/B=O
Barrier: 2.33 ± 0.03 eV
Reaction energy: -1.53 ± 0.03 eV

Reactant: C=C=NB=O.CCCCF
Product: C=C=NB(O)C(F)CCC
Barrier: 2.37 ± 0.03 eV
Reaction energy: -1.00 ± 0.03 eV

Reactant: C=C=NB=O.CCCCF
Product: C=C(F)N(B=O)CCCC
Barrier: 2.48 ± 0.03 eV
Reaction energy: -1.20 ± 0.03 eV

* * *

Reactant: CC1=NNCC1.N=C=NO
Product: CC1CCNN1C(=N)N=O
Barrier: 1.64 ± 0.03 eV
Reaction energy: -0.25 ± 0.03 eV

Reactant: CC1=NNCC1.N=C=NO
Product: C/C=N/NCCON=C=N
Barrier: 4.24 ± 0.03 eV
Reaction energy: 0.32 ± 0.03 eV